Isomers, calculated energies in kcal/mol (electronic energies, gas phase; best shapes found; ±0.5 kcal/mol)

CC1C=CPCC1=O < C#CC(C)C(=O)CP < C#C/C(C)=C(/O)CP < C#C[C@H](C)[C@]1(O)CP1 < CC1=C=COC1CP
0, 37, 42, 49, 75

C#CP1CC1F ≈ C#C/P=C/CF ≈ C#CP/C=C/F < F/C=C/P1C=C1 < FC1C=C=[PH]=C1
0, 0, 0, 2, 42